Calculated barriers (electronic energies, gas phase; relative to separate molecules; closed-shell steps only; machine-learned potential)

# O=CC(O)Cl.O=CSN=C=S
→ O=C[C@@H](Cl)O[C@H](O)SN=C=S: barrier 39.6 ± 0.8 kcal/mol
→ O=CSNC(=S)OC(Cl)C=O: barrier 41.7 ± 0.8 kcal/mol
→ O=COC(Cl)C=O.S=C=NS: barrier 43.4 ± 0.8 kcal/mol

# O=C=C1CC(OBr)N=N1
→ N#[N+]C(=C=O)CC=O.[Br-]: barrier 25.4 ± 2.1 kcal/mol
→ C=C(/N=N\C=O)C(=O)Br: barrier 41.3 ± 2.1 kcal/mol
→ O=C(OBr)C1=NN=CC1: barrier 52.9 ± 2.2 kcal/mol
→ O=CC1=NN=C(OBr)C1: barrier 67.4 ± 0.6 kcal/mol

# C/C=C1/CCO/C1=C\F
→ C=CC1=C(CF)OCC1: barrier 35.6 ± 0.7 kcal/mol
→ C[C@@H]1C2=C(OCC2)[C@@H]1F: barrier 51.6 ± 0.6 kcal/mol
→ C=CC(=C=CF)CCO: barrier 92.3 ± 0.6 kcal/mol

# C=C/C(OC(C)O)=C(/C)CCl
→ C=C/C(O)=C(/C)CCl.CC=O: barrier 49.3 ± 0.8 kcal/mol
→ C[C@@H](O)OC1=CC[C@@H](Cl)[C@H]1C: barrier 78.5 ± 0.8 kcal/mol

# CS/C(=C/N)[C@@H](N)[C@@H](C)O
→ CC=O.CS/C(=C/N)CN: barrier 55.9 ± 0.7 kcal/mol
→ C/C=C(N)\C(=C/N)SC.O: barrier 73.0 ± 0.7 kcal/mol
→ CCO.CS/C(C=N)=C/N: barrier 73.4 ± 0.7 kcal/mol
→ C[SH+]/C(=[C-]/N)C(N)C(C)O: barrier 75.6 ± 0.8 kcal/mol

# CSC1=CCSC1(Br)CO
→ Br.CSc1ccsc1CO: barrier 25.1 ± 0.7 kcal/mol
→ C=O.CSC1=C(Br)SCC1: barrier 53.4 ± 0.7 kcal/mol
→ CSC1=CCSCC1(O)Br: barrier 80.3 ± 0.7 kcal/mol

# CC(C)[C@@H]1[C@@H]2O[C@](C)(F)[C@]12N
→ C/C(F)=C(/N)C(C=O)C(C)C: barrier 40.7 ± 0.8 kcal/mol
→ CC(=O)F.CC(C)C1C=C1N: barrier 71.6 ± 0.8 kcal/mol

# CO/N=C(\C)F.OC1CNBO1
→ C/C=N\OC.OC1CNB(F)O1: barrier 55.6 ± 0.8 kcal/mol
→ CO/N=C/F.COC1CNBO1: barrier 109.1 ± 0.8 kcal/mol

# C=C=C1COC=C1S
→ C=CC1=C([S-])C=[O+]C1: barrier 30.2 ± 0.6 kcal/mol
→ C=Cc1cocc1S: barrier 70.3 ± 0.6 kcal/mol

# COCC1(N=O)CC1
→ COCC1=NOCC1: barrier 33.4 ± 2.1 kcal/mol
→ C=C(CCOC)N=O: barrier 57.0 ± 2.1 kcal/mol

# C=C=C(Br)SC
→ C=C(Br)[C]SC: barrier 46.6 ± 2.1 kcal/mol
→ C=S.CC#CBr: barrier 49.0 ± 0.4 kcal/mol
→ C=C(C)C(=S)Br: barrier 71.9 ± 0.4 kcal/mol

# CC[C@@H]1C[C@H](O)C=C1C
→ C=C.CC1=CCC(O)C1: barrier 62.8 ± 0.4 kcal/mol
→ C=C(C)C(CC)CC=O: barrier 74.1 ± 2.0 kcal/mol
→ CCC(C)/C(C)=C\C=O: barrier 86.2 ± 0.4 kcal/mol